Calculated reactions, lowest barriers found (gas phase, no zero-point energy; reactants and products apart; closed-shell steps only; from a machine-learned potential)

{
  "reactant": "C/N=C(N)\\C(N)=C/C#N",
  "reactions_kcal_mol": [
    {
      "product": "CNC(=N)/C(N)=C\\C#N",
      "barrier": 46,
      "reaction_energy": -3,
      "error": 1,
      "type": "[1,3] hydrogen shift"
    },
    {
      "product": "C/N=C1/NC1(N)CC#N",
      "barrier": 59,
      "reaction_energy": 33,
      "error": 1
    },
    {
      "product": "C/N=C1/NC(=N)C=C1N",
      "barrier": 67,
      "reaction_energy": -6,
      "error": 1
    },
    {
      "product": "CN=C=N.N#C/C=C/N",
      "barrier": 78,
      "reaction_energy": 23,
      "error": 1
    },
    {
      "product": "C/N=C(/N)C(N)=C=C=N",
      "barrier": 106,
      "reaction_energy": 36,
      "error": 1
    }
  ]
}

{
  "reactant": "COCC(C)P.O=C(F)ON1NO1",
  "reactions_kcal_mol": [
    {
      "product": "COCC(C)P.N1=NO1.O=C(O)F",
      "barrier": 26,
      "reaction_energy": -32,
      "error": 1
    }
  ]
}

{
  "reactant": "C/C(O)=C1\\O[Si@@H]1[C@H](C)N",
  "reactions_kcal_mol": [
    {
      "product": "CC(=O)[C@H]1O[Si@@H]1[C@H](C)N",
      "barrier": 47,
      "reaction_energy": -16,
      "error": 1,
      "type": "[1,3] hydrogen shift"
    },
    {
      "product": "CC(=O)[C@@H]1O[Si@@H]1[C@H](C)N",
      "barrier": 48,
      "reaction_energy": -15,
      "error": 1,
      "type": "[1,3] hydrogen shift"
    },
    {
      "product": "C[C@@]12C[C@H](N)[Si@@H](O)[C-]1[OH+]2",
      "barrier": 81,
      "reaction_energy": 22,
      "error": 1
    },
    {
      "product": "C=C=C1O[Si@@H]1[C@H](C)N.O",
      "barrier": 85,
      "reaction_energy": 29,
      "error": 1,
      "type": "loss of water"
    }
  ]
}

{
  "reactant": "C=C(C)C(=O)/C(O)=N\\O",
  "reactions_kcal_mol": [
    {
      "product": "C=C(C)C(=O)C(=O)NO",
      "barrier": 40,
      "reaction_energy": -10,
      "error": 1,
      "type": "[1,3] hydrogen shift"
    },
    {
      "product": "C=C(C)C1(O)ON=C1O",
      "barrier": 53,
      "reaction_energy": 16,
      "error": 1
    },
    {
      "product": "CC1(C)ON=C(O)C1=O",
      "barrier": 54,
      "reaction_energy": -16,
      "error": 1
    },
    {
      "product": "CC1CON=C(O)C1=O",
      "barrier": 54,
      "reaction_energy": -9,
      "error": 1
    },
    {
      "product": "CC1(C)O/C(=N/O)C1=O",
      "barrier": 63,
      "reaction_energy": 7,
      "error": 1
    }
  ]
}

{
  "reactant": "C=CC(=N)Cl.CC1(OP)CC1",
  "reactions_kcal_mol": [
    {
      "product": "CC1(OPCCC(=N)Cl)CC1",
      "barrier": 24,
      "reaction_energy": -29,
      "error": 1,
      "type": "addition"
    },
    {
      "product": "CC(POC1(C)CC1)C(=N)Cl",
      "barrier": 27,
      "reaction_energy": -30,
      "error": 1,
      "type": "addition"
    },
    {
      "product": "C/C=C(/Cl)NPOC1(C)CC1",
      "barrier": 33,
      "reaction_energy": -30,
      "error": 2,
      "type": "addition"
    },
    {
      "product": "C=CC(Cl)NPOC1(C)CC1",
      "barrier": 62,
      "reaction_energy": -28,
      "error": 1,
      "type": "addition"
    },
    {
      "product": "N=C(Cl)CCCC1(OP)CC1",
      "barrier": 86,
      "reaction_energy": -24,
      "error": 1,
      "type": "addition"
    }
  ]
}

{
  "reactant": "NC(O)(CO)NS",
  "reactions_kcal_mol": [
    {
      "product": "N.O=C(CO)NS",
      "barrier": 39,
      "reaction_energy": -1,
      "error": 1,
      "type": "loss of ammonia"
    },
    {
      "product": "N=C(CO)NS.O",
      "barrier": 42,
      "reaction_energy": 8,
      "error": 1,
      "type": "loss of water"
    },
    {
      "product": "NC(=O)CO.NS",
      "barrier": 43,
      "reaction_energy": 0,
      "error": 1
    },
    {
      "product": "N.OC/C(O)=N\\S",
      "barrier": 46,
      "reaction_energy": 12,
      "error": 1,
      "type": "loss of ammonia"
    },
    {
      "product": "N/C(CO)=N/S.O",
      "barrier": 50,
      "reaction_energy": 8,
      "error": 1,
      "type": "loss of water"
    }
  ]
}

{
  "reactant": "N[C@@H](O)[C@@H]1CO[C@]1(F)Cl",
  "reactions_kcal_mol": [
    {
      "product": "N.O=C[C@@H]1CO[C@]1(F)Cl",
      "barrier": 41,
      "reaction_energy": 14,
      "error": 1,
      "type": "loss of ammonia"
    },
    {
      "product": "C=CC(N)O.O=C(F)Cl",
      "barrier": 56,
      "reaction_energy": 4,
      "error": 1,
      "type": "retro-[2+2] cycloaddition"
    },
    {
      "product": "N=C[C@@H]1CO[C@]1(F)Cl.O",
      "barrier": 59,
      "reaction_energy": 14,
      "error": 1,
      "type": "loss of water"
    },
    {
      "product": "N/C=C1/COC1(F)Cl.O",
      "barrier": 61,
      "reaction_energy": 17,
      "error": 1,
      "type": "loss of water"
    },
    {
      "product": "F.NC(O)C1=C(Cl)OC1",
      "barrier": 62,
      "reaction_energy": 28,
      "error": 1,
      "type": "loss of hydrogen fluoride"
    },
    {
      "product": "C=O.NC(O)/C=C(/F)Cl",
      "barrier": 76,
      "reaction_energy": 26,
      "error": 1,
      "type": "retro-[2+2] cycloaddition"
    }
  ]
}

{
  "reactant": "CC[C@@H]1[C@@H](C)[C@H]1O",
  "reactions_kcal_mol": [
    {
      "product": "C/C=C/C(C)CO",
      "barrier": 65,
      "reaction_energy": -9,
      "error": 1
    },
    {
      "product": "C=CC(O)CCC",
      "barrier": 71,
      "reaction_energy": -7,
      "error": 1
    },
    {
      "product": "CC/C=C(\\C)CO",
      "barrier": 71,
      "reaction_energy": -7,
      "error": 1
    },
    {
      "product": "CCC1=CC1C.O",
      "barrier": 84,
      "reaction_energy": 34,
      "error": 1,
      "type": "loss of water"
    }
  ]
}